Hydrogen transfer between molecules, calculated barrier and reaction energy (gas phase, no zero-point energy; relative to separate molecules; products in contact; closed-shell steps only)

barrier, reaction energy in kJ/mol
Br.CS(=O)C=O | C[S+](O)C=O.[Br-] | -13 ± 2 | -25 ± 2
CC(C)=C(F)S.S=C=C1NCO1 | CC(C)=C(F)[S-].S=CC1=[NH+]CO1 | 22 ± 9 | -97 ± 9
Br.CN(C)c1ccco1 | C[N+](C)=C1C=CCO1.[Br-] | 22 ± 3 | -41 ± 3
CN(C)c1ccco1.Cl | C[N+](C)=C1C=CCO1.[Cl-] | 43 ± 3 | -14 ± 3
CN(C)C=O.O=[O+][O-] | C=[N+](C)C=O.[O-]OO | 77 ± 9 | 47 ± 9
C/N=N\CNC.CP/C=C(/C)O | C/N=[NH+]\CNC.CP/C=C(/C)[O-] | 110 ± 4 | 102 ± 4
CSC=O.O=[O+][O-] | C=[S+]C=O.[O-]OO | 118 ± 10 | 74 ± 10
C/C(N=O)=N/S.S=C1NC1Br | C/C(N=[SH+])=N\O.[S-]C1=NC1Br | 119 ± 9 | 65 ± 9
FC1CN=NC1.N=NC1OCO1 | FC1C[N-]NC1.N#[N+]C1OCO1 | 123 ± 9 | 75 ± 9
Br.O=CC(=O)O | O=C(O)C=[OH+].[Br-] | 151 ± 9 | 147 ± 9
CN.O=[N+]([O-])c1ccco1 | C=[NH2+].[O-]N(O)c1ccco1 | 178 ± 9 | 174 ± 9
NC(=O)c1ccco1.NO | N/C([O-])=C1\C=CCO1.[NH2+]=O | 224 ± 9 | 188 ± 9